Lowest calculated barriers found (electronic energies, gas phase; products apart; closed-shell steps only; machine-learned potential)

reactant: CPC1(C)CS1
product: C/P=C(\C)CS
reaction energy: +2.9 ± 0.4 kcal/mol
barrier: 46.1 ± 0.4 kcal/mol

reactant: CPC1(C)CS1
product: CP/C(C)=C/S
reaction energy: +2.0 ± 0.4 kcal/mol
barrier: 52.6 ± 2.0 kcal/mol

reactant: CPC1(C)CS1
product: C/P=C(/C)CS
reaction energy: +3.3 ± 0.4 kcal/mol
barrier: 52.7 ± 0.4 kcal/mol

reactant: CPC1(C)CS1
product: C=C(C)SPC
reaction energy: -6.6 ± 0.4 kcal/mol
barrier: 54.3 ± 2.0 kcal/mol

reactant: CPC1(C)CS1
product: C=C(CS)PC
reaction energy: +6.0 ± 0.4 kcal/mol
barrier: 58.1 ± 0.4 kcal/mol

reactant: CPC1(C)CS1
product: CC1(C)CSP1
reaction energy: -11.5 ± 0.4 kcal/mol
barrier: 68.2 ± 0.4 kcal/mol

reactant: CNC1NSC(=O)CO1
product: CN/C=N\SC(=O)CO
reaction energy: -1.4 ± 0.7 kcal/mol
barrier: 39.6 ± 0.6 kcal/mol

reactant: CNC1NSC(=O)CO1
product: C/N=C/OCC(=O)SN
reaction energy: +3.7 ± 0.6 kcal/mol
barrier: 57.1 ± 0.7 kcal/mol

reactant: CNC1NSC(=O)CO1
product: CN1[C@H]2NS[C@]1(O)CO2
reaction energy: +8.9 ± 0.6 kcal/mol
barrier: 67.7 ± 0.7 kcal/mol

reactant: CNC1NSC(=O)CO1
product: C=C(O)SNC(=O)NC
reaction energy: -15.2 ± 0.6 kcal/mol
barrier: 70.2 ± 0.6 kcal/mol

reactant: CNC1NSC(=O)CO1
product: CNC1NSC(O)=CO1
reaction energy: +16.4 ± 0.6 kcal/mol
barrier: 72.1 ± 0.7 kcal/mol

reactant: C[C@H](F)[C@H](Cl)CCl
product: C/C(F)=C/CCl.Cl
reaction energy: +16.3 ± 0.5 kcal/mol
barrier: 63.3 ± 0.5 kcal/mol

reactant: C[C@H](F)[C@H](Cl)CCl
product: CC(F)/C=C\Cl.Cl
reaction energy: +19.2 ± 0.5 kcal/mol
barrier: 64.6 ± 0.5 kcal/mol

reactant: C[C@H](F)[C@H](Cl)CCl
product: C=C(Cl)C(C)F.Cl
reaction energy: +17.9 ± 0.5 kcal/mol
barrier: 67.7 ± 0.5 kcal/mol

reactant: OC[C@]1(F)[C@H]2NN21
product: N=C/N=C(/F)CO
reaction energy: -58.6 ± 0.5 kcal/mol
barrier: 16.8 ± 0.5 kcal/mol

reactant: OC[C@]1(F)[C@H]2NN21
product: OCC1=NNC1F
reaction energy: -22.6 ± 0.5 kcal/mol
barrier: 49.9 ± 0.5 kcal/mol

reactant: OC[C@]1(F)[C@H]2NN21
product: N=N/C=C(/F)CO
reaction energy: -29.9 ± 0.5 kcal/mol
barrier: 51.9 ± 0.5 kcal/mol

reactant: OC[C@]1(F)[C@H]2NN21
product: OCC1(F)[C-]2N[NH+]21
reaction energy: +45.4 ± 0.5 kcal/mol
barrier: 59.8 ± 0.5 kcal/mol

reactant: C#CN(N)C(C)(C)C
product: C=C(C)C.C=C=NN
reaction energy: +5.9 ± 0.6 kcal/mol
barrier: 48.7 ± 0.6 kcal/mol

reactant: C#CN(N)C(C)(C)C
product: C=[C-][N+](=N)C(C)(C)C
reaction energy: +13.8 ± 0.6 kcal/mol
barrier: 59.7 ± 0.6 kcal/mol

reactant: C#CN(N)C(C)(C)C
product: C#C.CC(C)(C)N=N
reaction energy: +13.7 ± 0.6 kcal/mol
barrier: 79.7 ± 0.6 kcal/mol

reactant: C#CN(N)C(C)(C)C
product: C=C1CC(C)(C)N1N
reaction energy: -22.2 ± 0.6 kcal/mol
barrier: 85.6 ± 2.1 kcal/mol

reactant: NCON1CCCC=C1ON
product: NC=O.NOC1=NCCCC1
reaction energy: -52.0 ± 0.8 kcal/mol
barrier: 30.2 ± 0.8 kcal/mol

reactant: NCON1CCCC=C1ON
product: NCO/N=C/CC/C=C/ON
reaction energy: +8.7 ± 0.8 kcal/mol
barrier: 101.3 ± 2.1 kcal/mol

reactant: CC1=CC(N=O)CN1
product: CC1(N=O)C=CCN1
reaction energy: +1.7 ± 0.6 kcal/mol
barrier: 26.5 ± 2.1 kcal/mol

reactant: CC1=CC(N=O)CN1
product: CC1=CC([NH+]=O)C[N-]1
reaction energy: +22.3 ± 2.1 kcal/mol
barrier: 53.8 ± 2.1 kcal/mol

reactant: CC(C)(CF)C[SiH3]
product: CC(C)(C)C[SiH2]F
reaction energy: -52.4 ± 0.5 kcal/mol
barrier: 69.3 ± 0.5 kcal/mol

reactant: CC(C)(CF)C[SiH3]
product: CC(C)(F)CC[SiH3]
reaction energy: -5.8 ± 0.5 kcal/mol
barrier: 80.8 ± 0.5 kcal/mol

reactant: CC(C)(CF)C[SiH3]
product: CC1(C)C[SiH2]C1.F
reaction energy: +5.3 ± 0.5 kcal/mol
barrier: 85.6 ± 0.5 kcal/mol

reactant: CC(C)(CF)C[SiH3]
product: CC1(C)C[SiH2]1.CF
reaction energy: +35.9 ± 0.5 kcal/mol
barrier: 100.8 ± 0.5 kcal/mol